[1,2] shift of a group, calculated barrier (gas phase, electronic energies; closed-shell steps only)

(barrier; kJ/mol)
BC(O)C(=C)C=N | C=C([BH2-]C=[OH+])C=N | 51 ± 2
CCC(S)N(F)SC1=CN1 | CCC(S)/N=S(\F)C1=CN1 | 118 ± 3
NBC1=NCC[SiH2]1 | NBN1[C][SiH2]CC1 | 119 ± 2
CC(C)(C(=S)N=O)C1CC1 | CC(C)(C1CC1)N([O-])C#[S+] | 127 ± 9
S=NN1C=CCC1 | N#SN1C=CCC1 | 175 ± 9
C#CSC1(C)CO1 | C#C[S+]1OC[C-]1C | 202 ± 2
C/C=N/C(C)(N)C(=O)F | C/C=N/C(=[NH2+])C(C)([O-])F | 210 ± 3
BrC(Br)C1CC1 | Br[Br+][CH-]C1CC1 | 226 ± 9
ClC1CNCNO1 | [O-][NH+]1CNCC1Cl | 233 ± 9
CC[Si](C)(C)/N=C(\F)SO | CC[Si](C)(C)/N=C(\F)[OH+][S-] | 274 ± 3